Calculated relative energies of isomers, kcal/mol (gas phase, electronic energies; best shapes found; ±0.6 kcal/mol)

CBSC1(Br)C=CCO1 < CBSC1C=C(Br)OC1 < CBC1=C(Br)SC1CO < C[BH-]1C2C3COC2(Br)[S+]13
0.0, 1.1, 22.1, 30.3

NC(=O)C1=NOCC1 < N=C(O)C1=NOCC1 < C/C=C(\N=O)C(N)=O < C=CC(N=O)C(N)=O < NC(=O)C1=CC[OH+][N-]1
0.0, 14.1, 24.5, 32.5, 60.2

NC(N)C(=S)NS < NC(N)=C(S)NS < NC(N)/C(S)=N\S < NC(N)C1(S)NS1
0.0, 6.2, 11.5, 17.6

CO/C=N/C(O)=S < COC(=S)/N=C/O < COC(O)N=C=S
0.0, 1.2, 2.1